Loss of acetaldehyde, calculated reaction energy and barrier (gas phase, no zero-point energy; products apart; closed-shell steps only)

reaction energy, barrier in eV
CCOC(F)(C=S)CC>>CC/C(F)=C\S.CC=O  0.47 ± 0.03  1.93 ± 0.03
CC(=O)C(N)CF>>CC=O.N/C=C/F  1.32 ± 0.02  3.53 ± 0.02
CC(=O)CC1CC1>>C=C1CC1.CC=O  1.74 ± 0.01  3.95 ± 0.01
CC(N)OC(F)(F)F>>CC=O.NC(F)(F)F  0.59 ± 0.02  3.82 ± 0.03
C=N[C@](C#N)(CC)[C@@H](C)O>>CC/C(C#N)=N/C.CC=O  0.60 ± 0.03  2.16 ± 0.03
NC(CC=O)C(F)F>>CC=O.N=CC(F)F  1.05 ± 0.02  4.61 ± 0.02
C[C@H](O)O[C@H]1N[C@H](O)O1>>CC=O.O[C@H]1N[C@H](O)O1  0.56 ± 0.03  2.26 ± 0.03
CC(=O)CCN>>C=CN.CC=O  1.15 ± 0.02  3.04 ± 0.02
CCOC(F)(C=S)CC>>CC=O.CCC1(F)CS1  0.36 ± 0.03  2.48 ± 0.09
C/C=C/C(N)([SiH3])OCC>>CC/C=C(\N)[SiH3].CC=O  0.10 ± 0.03  1.80 ± 0.03
CC(=O)C(N)CS>>CC=O.N=CCS  1.11 ± 0.02  4.27 ± 0.09
C#C[C@H](C)N[C@@H](C)O>>C#CC(C)N.CC=O  0.60 ± 0.02  1.80 ± 0.02